Loss of carbon monoxide: 7 computed examples (gas phase, electronic energies; relative to the pair in contact; products in contact; closed-shell steps only; machine-learned potential, ±2 kJ/mol)

(reaction energy; kJ/mol)
O=CCC(=O)Cl.[Cl-] → CC(=O)Cl.[C-]#[O+].[Cl-]: 7
CP(C)CC(=O)Cl.[Cl-] → CP(C)CCl.[C-]#[O+].[Cl-]: 56
Cc1ccc(CC(=O)Cl)cc1.[Cl-] → Cc1ccc(CCl)cc1.[C-]#[O+].[Cl-]: 46
NC(=O)CC(=O)Cl.[Cl-] → NC(=O)CCl.[C-]#[O+].[Cl-]: 48
CC#CCC(=O)Cl.[Cl-] → C=C=C(C)Cl.[C-]#[O+].[Cl-]: 54
CC#[O+].CC(C)(C)CC(=O)Cl → CC(C)(C)CC#[O+].CCl.[C-]#[O+]: 23
CC#CCC(=O)Cl.[Cl-] → CC#CCCl.[C-]#[O+].[Cl-]: 49